Calculated start, saddle point and product (gas phase, electronic energies; ±0.6 kcal/mol)

CC1([SiH3])C(O)=CN1CN → C/C([SiH3])=C(O)/C=N/CN (ring opening)

Start (Å)
C -0.33 -0.17 -2.14
C -0.32 0.05 -0.63
Si -1.37 -1.26 0.23
C -0.60 1.48 -0.22
O -1.58 2.35 -0.57
C 0.65 1.64 0.23
N 1.08 0.32 -0.14
C 1.74 -0.52 0.87
N 1.30 -0.47 2.25
H -1.35 -0.10 -2.54
H 0.06 -1.15 -2.40
H 0.28 0.59 -2.62
H -1.56 -1.00 1.67
H -0.78 -2.61 0.05
H -2.70 -1.23 -0.42
H -2.43 1.90 -0.53
H 1.26 2.44 0.61
H 2.79 -0.24 0.86
H 1.67 -1.55 0.51
H 0.33 -0.71 2.35
H 1.42 0.46 2.63

Saddle point (Å), 23.4 kcal/mol above the start
C -0.71 -0.09 -2.43
C -0.63 0.10 -0.93
Si -1.25 -1.30 0.12
C -0.54 1.44 -0.40
O -1.17 2.55 -0.90
C 0.55 1.38 0.42
N 1.16 0.20 0.08
C 1.82 -0.57 1.15
N 1.44 -0.39 2.53
H -1.75 -0.13 -2.75
H -0.25 -1.03 -2.71
H -0.21 0.72 -2.96
H -1.27 -0.92 1.54
H -0.42 -2.51 -0.08
H -2.63 -1.64 -0.30
H -2.09 2.35 -1.03
H 0.90 2.06 1.18
H 2.88 -0.33 1.06
H 1.71 -1.62 0.89
H 0.46 -0.61 2.68
H 1.58 0.56 2.84

Product (Å), -28.4 kcal/mol from the start
C -1.86 0.18 -2.43
C -0.94 -0.09 -1.26
Si -0.35 -1.84 -0.93
C -0.57 0.94 -0.48
O -0.96 2.24 -0.67
C 0.31 0.82 0.68
N 0.74 -0.32 1.02
C 1.63 -0.47 2.17
N 2.06 0.69 2.90
H -2.85 0.49 -2.10
H -1.99 -0.71 -3.05
H -1.46 0.97 -3.08
H -0.86 -2.44 0.31
H 1.11 -2.03 -1.07
H -0.97 -2.60 -2.05
H -1.54 2.28 -1.43
H 0.56 1.75 1.19
H 2.51 -0.99 1.80
H 1.13 -1.15 2.86
H 1.29 1.18 3.33
H 2.58 1.34 2.33

Changing bonds at start, saddle and product (Å; atoms numbered as listed): C2–N7 1.51, 2.06, 2.84